Calculated reactions, lowest barriers found (gas phase, electronic energies; reactants and products apart; closed-shell steps only; from a machine-learned potential)

Start: CCO.COP(=O)(OC)OCS(C)=O
  CCOP(O)(OC)(OC)OCS(C)=O   activation energy 28.8 ± 1.0 kcal/mol, reaction energy 8.6 ± 1.0 kcal/mol

Start: CN(S)C1=C(Cl)C(Br)C1=O
  CN(S)C(=C=O)/C(Cl)=C/Br   activation energy 29.8 ± 0.7 kcal/mol, reaction energy 12.1 ± 0.7 kcal/mol
  CN1[S+]2C3(Cl)C(Br)[C-](O)C123   activation energy 62.1 ± 2.1 kcal/mol, reaction energy 41.5 ± 0.7 kcal/mol
  CN(S)C1=C(Cl)C(Br)=C1O   activation energy 93.2 ± 0.7 kcal/mol, reaction energy 49.6 ± 0.8 kcal/mol

Start: [SiH3]NC(=S)N=C=C=C=S
  [SiH3]NC1=NC(=C=C=S)S1   activation energy 15.7 ± 0.7 kcal/mol, reaction energy 11.7 ± 0.7 kcal/mol
  N#CC(=C=S)S[C]N[SiH3]   activation energy 34.9 ± 0.7 kcal/mol, reaction energy 25.5 ± 0.7 kcal/mol
  N#CC=C=S.[SiH3]N=C=S   activation energy 36.5 ± 0.7 kcal/mol, reaction energy -8.3 ± 0.7 kcal/mol
  [SiH3]/N=C(/S)N=C=C=C=S   activation energy 41.8 ± 0.6 kcal/mol, reaction energy 14.8 ± 0.6 kcal/mol
  S=C=CC1=NC(=S)N[SiH2]1   activation energy 64.7 ± 2.1 kcal/mol, reaction energy -22.4 ± 0.8 kcal/mol

Start: CC(F)SC=O.SC1=CN1
  C[C@@H](F)SCO[C@@H]1N=C1S   activation energy 20.1 ± 0.7 kcal/mol, reaction energy -39.6 ± 0.7 kcal/mol
  C[C@@H](F)SCO[C@H]1N=C1S   activation energy 21.1 ± 0.7 kcal/mol, reaction energy -41.3 ± 0.7 kcal/mol
  C[C@@H](F)SCO[C@]1(S)C=N1   activation energy 24.1 ± 0.7 kcal/mol, reaction energy -29.7 ± 0.7 kcal/mol
  C[C@@H](F)SCO[C@@H]1NC1=S   activation energy 29.5 ± 0.7 kcal/mol, reaction energy -40.6 ± 0.7 kcal/mol

Start: C[C@H]1C[C@@H]([C@@H]2N=CS2)C1
  C[C@H]1C[C@@H](/C=N/C=S)C1   activation energy 17.7 ± 0.7 kcal/mol, reaction energy -0.9 ± 0.7 kcal/mol
  C#N.C[C@H]1C[C@@H](C=S)C1   activation energy 56.6 ± 0.7 kcal/mol, reaction energy 10.3 ± 0.7 kcal/mol
  [C-]#[N+][C@H](S)[C@H]1C[C@@H](C)C1   activation energy 60.6 ± 0.7 kcal/mol, reaction energy 6.0 ± 0.7 kcal/mol

Start: C[C@@H](CON)[C@H]1NCNN1
  C=N[C@@H](NN)[C@@H](C)CON   activation energy 66.5 ± 0.7 kcal/mol, reaction energy 11.5 ± 0.7 kcal/mol

Start: CC1CON(C[SiH3])C1
  C=NCC(C)CO[SiH3]   activation energy 28.1 ± 0.6 kcal/mol, reaction energy -48.3 ± 0.6 kcal/mol
  CC(CO)C/N=C/[SiH3]   activation energy 52.6 ± 0.6 kcal/mol, reaction energy -26.3 ± 0.6 kcal/mol

Start: NC1CCCC=C1F
  FC1=CCCC=C1.N   activation energy 64.8 ± 0.6 kcal/mol, reaction energy 14.8 ± 0.6 kcal/mol
  F[C@@]12CCCC[C@@H]1N2   activation energy 84.1 ± 0.6 kcal/mol, reaction energy 9.0 ± 0.6 kcal/mol
  N=CCCC/C=C/F   activation energy 89.7 ± 0.6 kcal/mol, reaction energy 20.4 ± 0.6 kcal/mol
  C=C[C@@H](F)[C@@H](N)C=C   activation energy 96.2 ± 0.6 kcal/mol, reaction energy 24.7 ± 0.6 kcal/mol
  CCC/C=C(/F)C=N   activation energy 110.9 ± 0.6 kcal/mol, reaction energy 15.8 ± 0.6 kcal/mol